Calculated reaction energies (gas phase, electronic energies; products apart; closed-shell steps only; from a machine-learned potential)

reaction, reaction energy (kJ/mol)
CC(=O)O[SiH2]OCc1ccccc1 >> C=C=O.O[SiH2]OCc1ccccc1  153 ± 4
CC(C)(C)[SiH2]OCc1ccccc1 >> CC(C)(C)[Si@H]1OCC2=C[C@H]1C=CC2  192 ± 4
CC#C[SiH](N)P >> C=C=[C-][SiH]([NH3+])P  223 ± 2
CC#C[SiH](N)P >> C#CC.N[SiH]=P  161 ± 2
CC#C[SiH](N)P >> N[SiH](P)C1=CC1  112 ± 2
CC#C[SiH](N)P >> C=C=C=[Si](N)P.[H][H]  255 ± 2
C/N=C(\C#N)N1BO1 >> CN1BON=C1C#N  -252 ± 2
C/N=C(\C#N)N1BO1 >> C=N/C(C#[NH+])=N\B[O-]  43 ± 2
C[BH2-]N([N+]#N)C(C)=O >> CBNC(C)=O.N#N  -426 ± 2
C[BH2-]N([N+]#N)C(C)=O >> CBN(N=N)C(C)=O  -110 ± 2
C[BH2-]N([N+]#N)C(C)=O >> CC(=O)N1[BH2-]C[NH+]=N1  -84 ± 3
CCCO[SiH2]c1ccc(N)cc1 >> C=CC.Nc1ccc([SiH2]O)cc1  56 ± 4
CCCO[SiH2]c1ccc(N)cc1 >> CCCO[SiH2]C1=CCC(=N)C=C1  117 ± 4